C=C=CC(C)=O with 16 partners: lowest calculated barriers found (electronic energies, gas phase; relative to separate molecules; machine-learned potential)

| partner | products | barrier (kJ/mol) | reaction energy (kJ/mol) |
|---|---|---|---|
| 1,3-butadiene | C=C1CC=CCC1C(C)=O | 90 ± 2 | -220 ± 2 |
| methylamine | C[NH2+]C/[C-]=C\C(C)=O | 168 ± 2 | 156 ± 2 |
| imidazole | C=C1[C@@H](C(C)=O)[C@@H]2C=N[C@H]1N2 | 66 ± 3 | -52 ± 3 |
| isoprene | C=C1CC=C(C)CC1C(C)=O | 95 ± 2 | -221 ± 2 |
| phenol | C=C1[C@@H]2C=C[C@@H](C=C2O)[C@@H]1C(C)=O | 130 ± 3 | -28 ± 2 |
| trimethylamine | C=C/C=C(/C)OCN(C)C | 151 ± 3 | -67 ± 3 |
| hydrogen fluoride | C=C(F)/C=C(/C)O | 75 ± 2 | -81 ± 2 |
| silane | C=C=CC(C)O[SiH3] | 160 ± 2 | -144 ± 2 |
| 1-methoxybutadiene | C=C1CC=C[C@@H](OC)[C@H]1C(C)=O | 74 ± 2 | -197 ± 2 |
| hydrogen chloride | C=C=CC(C)(O)Cl | 96 ± 2 | -21 ± 2 |
| 2-methoxybutadiene | C=C(OC)C(C)CC#CC(C)=O | 149 ± 2 | -88 ± 2 |
| hydrogen cyanide | CC(=O)C#CCC=N | 152 ± 2 | -21 ± 2 |
| pyrrole | C=C1[C@@H](C(C)=O)[C@@H]2C=C[C@H]1N2 | 85 ± 3 | -53 ± 3 |
| ethanol | C=C(CC(C)=O)OCC | 148 ± 2 | -132 ± 2 |
| N,N-dimethylvinylamine | C=C=CC(=C)OC(C)N(C)C | 137 ± 3 | -18 ± 3 |
| hydrogen bromide | C=C=CC(C)(O)Br | 73 ± 2 | -29 ± 2 |